Reactions found by calculation (electronic energies, gas phase; relative to separate molecules; machine-learned potential)

C1N=C1C[CH:2]=[CH2:1].CC(O)C(=[NH:3])[OH:4] → CC(O)C([NH:3][CH2:1][CH2:2]CC1=NC1)=[O:4] (addition): broken O4–H5; formed C1–N3, C2–H5; barrier 32.0 ± 0.8 kcal/mol   ΔE = -34.5 ± 0.8 kcal/mol

C1N=C1C[CH:2]=[CH2:1].CC(O)C(=N)[OH:3] → C[C@@H](O)C(=N)[O:3][C@@H:2](CC1=NC1)[CH3:1] (addition): broken O3–H4; formed C1–H4, C2–O3; barrier 46.3 ± 0.8 kcal/mol   ΔE = -20.0 ± 0.8 kcal/mol

O=[N:1][N:2]1CCOCC2[S:3][N:4]21 → O=[N:1][S:3]C1COCC[N:2]=[N:4]1 (rearrangement): broken N1–N2, S3–N4; formed N1–S3; barrier 27.6 ± 0.7 kcal/mol   ΔE = -9.2 ± 0.7 kcal/mol

O=NN1CCOC[CH:1]2N1[S:2]2 → O=NN1CCOC[CH:1]=[N+]1[S-:2] (ring opening): broken C1–S2; barrier 30.9 ± 0.7 kcal/mol   ΔE = +4.5 ± 0.7 kcal/mol

O=NN1CCOC[CH:1]2[S:2][N:3]12 → O=NN1CCOC[C:1]([SH:2])=[N:3]1 (rearrangement): broken C1–H4, S2–N3; formed S2–H4; barrier 33.7 ± 2.1 kcal/mol   ΔE = -21.3 ± 0.7 kcal/mol

O=NN1CCOC[CH:1]2[S:2][N:3]12 → O=NN1CCOC[C:1](=[S:2])[NH:3]1 (rearrangement): broken C1–H4, S2–N3; formed N3–H4; barrier 41.6 ± 0.7 kcal/mol   ΔE = -27.2 ± 0.7 kcal/mol

C1O[CH2:4][CH2:3][N:2](N=[O:1])N2SC12 → C(O[CH:4]=[CH2:3])C1SN1/[N:2]=N/[OH:1] (rearrangement): broken N2–C3, C4–H5; formed O1–H5; barrier 69.4 ± 0.7 kcal/mol   ΔE = +6.0 ± 0.7 kcal/mol